Computed barriers and reaction energies (gas phase, electronic energies; relative to the pair in contact; products in contact; machine-learned potential, ±0.6 kcal/mol)

C[S:1](=O)[O-].N#C[CH2:2][C:3]#N>>C[S:1](=O)(=O)[CH2:2]C#N.N#[C-:3]
broken C2–C3; formed S1–C2
ΔE = 15.5 kcal/mol; barrier 49.3 kcal/mol

CS([O-])=[O:1].N#C[CH2:2][C:3]#N>>CS(=O)[O:1][CH2:2]C#N.N#[C-:3]
broken C2–C3; formed O1–C2
ΔE = 40.3 kcal/mol; barrier 54.2 kcal/mol

C[S:1](=O)[O-:2].N#C[CH2:3][C:4]#N>>C[S:1](=O)[CH2:3]C#N.N#[C:4][O-:2]
broken S1–O2, C3–C4; formed S1–C3, O2–C4
ΔE = -2.5 kcal/mol; barrier 63.3 kcal/mol